Calculated reactions, lowest barriers found (gas phase, no zero-point energy; reactants and products apart; machine-learned potential)

**C=C(F)C1=NC1.S=C=C1CCO1**
* C=C(F)C1=[N+](/C([S-])=C2/CCO2)C1, activation energy 2.6 ± 0.9 kcal/mol   reaction energy -5.2 ± 2.2 kcal/mol
* C=C(F)C1(S/C=C2/CCO2)C=N1, activation energy 22.4 ± 0.8 kcal/mol   reaction energy -33.2 ± 0.8 kcal/mol

* * *

**CBC(C)C(=O)S**
* C[BH-](S)C(C)C#[O+], activation energy 11.5 ± 0.5 kcal/mol   reaction energy 8.1 ± 0.5 kcal/mol
* CB1SC(=O)C1C.[H][H], activation energy 24.3 ± 0.5 kcal/mol   reaction energy -0.5 ± 0.5 kcal/mol
* CBC(C)C(O)=S, activation energy 30.9 ± 0.5 kcal/mol   reaction energy 2.2 ± 0.5 kcal/mol
* CB/C(C)=C(\O)S, activation energy 49.7 ± 0.5 kcal/mol   reaction energy 6.8 ± 0.5 kcal/mol

* * *

**C=NC1(C=O)CCO1**
* C1CC2=NCOC2O1, activation energy 33.9 ± 0.6 kcal/mol   reaction energy -17.4 ± 0.6 kcal/mol
* C1CC2OCN=C2O1, activation energy 51.0 ± 0.6 kcal/mol   reaction energy -22.2 ± 0.6 kcal/mol
* C=NC(=C)C=O.C=O, activation energy 51.4 ± 2.1 kcal/mol   reaction energy 13.3 ± 0.6 kcal/mol
* C#N.O/C=C1\CCO1, activation energy 52.0 ± 0.6 kcal/mol   reaction energy 18.3 ± 0.6 kcal/mol
* C/N=C(/C=O)CC=O, activation energy 60.1 ± 0.6 kcal/mol   reaction energy -18.4 ± 0.6 kcal/mol

* * *

**C=C1CCPC1.CC12O[S+]1[C-]2CF**
* C[C@@]1(CC2=CCPC2)OS[C@H]1CF, activation energy 34.3 ± 0.9 kcal/mol   reaction energy -25.8 ± 0.9 kcal/mol
* C[C@@]1(C[C@H]2CCPC2)OS/C1=C/F, activation energy 38.1 ± 0.9 kcal/mol   reaction energy -19.9 ± 0.9 kcal/mol
* C[C@@]1([C@]2(C)OS/C2=C/F)CCPC1, activation energy 42.1 ± 0.9 kcal/mol   reaction energy -20.6 ± 0.9 kcal/mol
* FC[C-]1[S+]2O[C@@]12CC[C@@H]1CCPC1, activation energy 82.2 ± 1.0 kcal/mol   reaction energy -22.9 ± 0.9 kcal/mol

* * *

**COCC/C=[NH+]\[B-](F)(F)F**
* COCCC(F)NB(F)F, activation energy 42.2 ± 0.7 kcal/mol   reaction energy 17.1 ± 0.7 kcal/mol
* COC(F)CCNB(F)F, activation energy 57.5 ± 0.7 kcal/mol   reaction energy 11.8 ± 0.7 kcal/mol
* F[B-](F)(F)[NH2+]C1CCOC1, activation energy 77.6 ± 0.7 kcal/mol   reaction energy -12.7 ± 0.7 kcal/mol
* COC/C=C\[NH2+][B-](F)(F)F, activation energy 90.2 ± 0.7 kcal/mol   reaction energy 3.5 ± 0.7 kcal/mol

* * *

**C/C=C/C(C)(S)OC#N**
* C/C(S)=C/C(C)N=C=O, activation energy 12.7 ± 0.6 kcal/mol   reaction energy -25.7 ± 0.6 kcal/mol
* C/C(S)=C\C(C)N=C=O, activation energy 12.7 ± 0.7 kcal/mol   reaction energy -24.1 ± 0.6 kcal/mol
* C/C=C/C(C)=S.N=C=O, activation energy 17.5 ± 0.6 kcal/mol   reaction energy -14.9 ± 0.6 kcal/mol
* C=C(S)/C=C/C.N=C=O, activation energy 24.7 ± 0.7 kcal/mol   reaction energy -9.2 ± 0.6 kcal/mol
* CC=C=C(C)S.N=C=O, activation energy 35.5 ± 0.6 kcal/mol   reaction energy 4.5 ± 0.6 kcal/mol